Computed reactions and their energies (gas phase, electronic energies; products apart; closed-shell steps only; from a machine-learned potential, ±1.5 kJ/mol)

reactant: C=C[CH2:1][CH:2]1C(C)(C)[O:3]1
product: C=C/[CH:1]=[CH:2]/C(C)(C)[OH:3]
bonds: broken C1-H4, C2-O3; formed O3-H4
reaction energy: -55 kJ/mol

reactant: C=CC[CH:1]1[O:2][C:3]1(C)C
product: C=CC[C:1](=[O:2])[CH:3](C)C
bonds: broken C1-H4, O2-C3; formed C3-H4
reaction energy: -88 kJ/mol

reactant: C=CCC1[O:1][C:2]1(C)[CH3:3]
product: C=CCC([OH:1])[C:2](C)=[CH2:3]
bonds: broken O1-C2, C3-H4; formed O1-H4
reaction energy: -30 kJ/mol

* * *

reactant: CN([SH:1])[NH:2]CN
product: CN([S-:1])[NH2+:2]CN
bonds: broken S1-H3; formed N2-H3
reaction energy: 87 kJ/mol

reactant: CN(S)[NH:1][CH2:2][NH2:3]
product: CN(S)[N:1]=[CH2:2].[NH3:3]
bonds: broken N1-H4, C2-N3; formed N3-H4
reaction energy: 37 kJ/mol

reactant: CN(S)[NH:1][CH2:2][NH2:3]
product: CN(S)[NH2:1].[CH2:2]=[NH:3]
bonds: broken N1-C2, N3-H4; formed N1-H4
reaction energy: 93 kJ/mol